Calculated reactions, lowest barriers found (electronic energies, gas phase; reactants and products apart; closed-shell steps only)

reactant: C=N[C@@H]1[C@@H](CC)NN1CC
product: C=N/C=N/CC.CCC=N
reaction energy: -49 ± 3 kJ/mol
barrier: 199 ± 9 kJ/mol

reactant: C=N[C@@H]1[C@@H](CC)NN1CC
product: C=N/C(=N\CC)C(N)CC
reaction energy: -139 ± 3 kJ/mol
barrier: 249 ± 9 kJ/mol

reactant: CCB(C#N)C1C=CC=C1
product: CCB(C#N)C1=CC=CC1
reaction energy: -22 ± 3 kJ/mol
barrier: 95 ± 3 kJ/mol

reactant: C=CC(CC)C(C)(C)ON
product: CC[C@@H]1[C@H](C)NOC1(C)C
reaction energy: -62 ± 3 kJ/mol
barrier: 222 ± 3 kJ/mol

reactant: CN/C(C)=C(\OC)C(C)N
product: C/[NH+]=C(/C)[C@@](C)([O-])[C@H](C)N
reaction energy: 69 ± 3 kJ/mol
barrier: 282 ± 3 kJ/mol

reactant: CN/C(C)=C(\OC)C(C)N
product: CNC(C)=C=C(C)N.CO
reaction energy: 106 ± 3 kJ/mol
barrier: 341 ± 3 kJ/mol

reactant: CN/C(C)=C(\OC)C(C)N
product: C.CN=C=C(OC)C(C)N
reaction energy: 113 ± 3 kJ/mol
barrier: 425 ± 9 kJ/mol

reactant: C=C(C)CSNC=N
product: CC1(C)CSN=CN1
reaction energy: -76 ± 2 kJ/mol
barrier: 192 ± 2 kJ/mol

reactant: C=C(C)CSNC=N
product: C=C(C)CS/N=C/N
reaction energy: -3 ± 2 kJ/mol
barrier: 199 ± 2 kJ/mol

reactant: C=C(C)CSNC=N
product: C=C1CNCNSC1
reaction energy: 15 ± 2 kJ/mol
barrier: 251 ± 2 kJ/mol

reactant: C=C(C)CSNC=N
product: CC1CNC=NSC1
reaction energy: -33 ± 2 kJ/mol
barrier: 257 ± 2 kJ/mol

reactant: C=C(C)CSNC=N
product: C=C(C)C=S.N=CN
reaction energy: 33 ± 2 kJ/mol
barrier: 281 ± 2 kJ/mol

reactant: C=C(C)CSNC=N
product: C=C(C)[CH-][SH+]NC=N
reaction energy: 187 ± 2 kJ/mol
barrier: 338 ± 2 kJ/mol

reactant: C=NC(=C)C(=C)C(F)=S
product: C=NC1=C(C(F)=S)CC1
reaction energy: 0 ± 3 kJ/mol
barrier: 155 ± 3 kJ/mol

reactant: C=NC(=C)C(=C)C(F)=S
product: C=C(C(F)=S)C1=NCC1
reaction energy: -3 ± 3 kJ/mol
barrier: 156 ± 3 kJ/mol

reactant: C=NC(=C)C(=C)C(F)=S
product: C=C1/C(=C(/F)[S-])C[N+]1=C
reaction energy: 125 ± 3 kJ/mol
barrier: 194 ± 3 kJ/mol

reactant: C=NC(=C)C(=C)C(F)=S
product: C=C1N=CSC(F)=C1C
reaction energy: -102 ± 3 kJ/mol
barrier: 202 ± 9 kJ/mol

reactant: C=NC(=C)C(=C)C(F)=S
product: C=C=NCSC(F)=C=C
reaction energy: 139 ± 3 kJ/mol
barrier: 224 ± 3 kJ/mol

reactant: C=NC(=C)C(=C)C(F)=S
product: C#[N+][C-](C)C(=C)C(F)=S
reaction energy: 98 ± 3 kJ/mol
barrier: 237 ± 3 kJ/mol

reactant: C=NC(=C)C(=C)C(F)=S
product: C=C1C2=NCSC1(F)C2
reaction energy: 175 ± 3 kJ/mol
barrier: 284 ± 3 kJ/mol

reactant: CCCC(C)(C)C(F)SC
product: CCC[C@@](C)(SC)[C@@H](C)F
reaction energy: -2 ± 3 kJ/mol
barrier: 400 ± 3 kJ/mol

reactant: CCCC(C)(C)C(F)SC
product: CCCC(F)C(C)(C)SC
reaction energy: 3 ± 3 kJ/mol
barrier: 411 ± 3 kJ/mol

reactant: CCCC(C)(C)C(F)SC
product: C.C=S.CCC/C(C)=C/F
reaction energy: 200 ± 3 kJ/mol
barrier: 438 ± 3 kJ/mol

reactant: CN1C(=C=S)CC1(O)Cl
product: CN1C(=O)CC1=C=S.Cl
reaction energy: -24 ± 3 kJ/mol
barrier: 47 ± 3 kJ/mol

reactant: CN1C(=C=S)CC1(O)Cl
product: CNC(=C=S)CC(=O)Cl
reaction energy: -78 ± 3 kJ/mol
barrier: 153 ± 3 kJ/mol

reactant: CN1C(=C=S)CC1(O)Cl
product: C=NC(O)(Cl)CC#CS
reaction energy: 11 ± 3 kJ/mol
barrier: 189 ± 3 kJ/mol

reactant: CN1C(=C=S)CC1(O)Cl
product: C/N=C(\O)CC(Cl)=C=S
reaction energy: -50 ± 3 kJ/mol
barrier: 221 ± 9 kJ/mol

reactant: C1NC2=C1N=NN2.N=C=C(Br)N=O
product: N=C1C(Br)=NO[C@@]23NC[C@@]12N=NN3
reaction energy: -285 ± 4 kJ/mol
barrier: 35 ± 4 kJ/mol

reactant: C1NC2=C1N=NN2.N=C=C(Br)N=O
product: N=C(/C(Br)=N\O)N1N=C2CNC2=N1
reaction energy: -201 ± 4 kJ/mol
barrier: 47 ± 4 kJ/mol

reactant: C1NC2=C1N=NN2.N=C=C(Br)N=O
product: N=C1C(Br)=NO[C@@]23CN[C@@]12NN=N3
reaction energy: -271 ± 4 kJ/mol
barrier: 88 ± 4 kJ/mol

reactant: C=C(/C(=C/F)N=O)C(O)C=N
product: C#N.CC(=C/O)/C(=C/F)N=O
reaction energy: 31 ± 3 kJ/mol
barrier: 184 ± 3 kJ/mol

reactant: C=C(/C(=C/F)N=O)C(O)C=N
product: C=C/C(=C/F)N=O.N=CC=O
reaction energy: 85 ± 3 kJ/mol
barrier: 385 ± 3 kJ/mol

reactant: F/C=C1/NS1.O=[C-]/C(Br)=C1/C2O[S+]12
product: [O-]/C=C1\SOC(C(F)C2=[NH+]S2)=C1Br
reaction energy: -94 ± 14 kJ/mol
barrier: 48 ± 4 kJ/mol

reactant: F/C=C1/NS1.O=[C-]/C(Br)=C1/C2O[S+]12
product: O/C(=C(\Br)[C-]1[C@@H]2O[S+]12)[C@@H](F)C1=NS1
reaction energy: -143 ± 4 kJ/mol
barrier: 64 ± 4 kJ/mol

reactant: C/N=C1\C=C([SiH3])NC1
product: C/N=C1/[CH-][NH+]=C([SiH3])C1
reaction energy: 87 ± 2 kJ/mol
barrier: 258 ± 3 kJ/mol

reactant: C/N=C1\C=C([SiH3])NC1
product: C[N-]C1=CC(=[SiH2])[NH2+]C1
reaction energy: 198 ± 2 kJ/mol
barrier: 270 ± 2 kJ/mol

reactant: C/N=C1\C=C([SiH3])NC1
product: CNC1=CC([SiH3])=NC1
reaction energy: -11 ± 2 kJ/mol
barrier: 376 ± 2 kJ/mol

reactant: C/N=C1\C=C([SiH3])NC1
product: C=NC1=CC([SiH3])NC1
reaction energy: 62 ± 2 kJ/mol
barrier: 387 ± 2 kJ/mol

reactant: C/N=C1\C=C([SiH3])NC1
product: CN=C=C/C([SiH3])=N\C
reaction energy: 112 ± 2 kJ/mol
barrier: 441 ± 3 kJ/mol